Isomers by computed energy, kcal/mol (gas phase, no zero-point energy; best shapes found; machine-learned potential)

C=C(O)C(=C)CC(C)C < CC(C)CC1=C(O)CC1 < CC(C)CC1(C)CC1=O
0.0, 6.4 ± 0.4, 12.7 ± 0.4

CC(C)CS[SiH](C)C < CC(CS)[Si](C)(C)C < C[SiH](C)CC(C)(C)S < CCC(C)(S)[SiH](C)C < C[SiH](C)C(C)(C)CS
0.0, 8.7 ± 0.6, 15.9 ± 0.6, 16.7 ± 0.6, 18.9 ± 0.6

C=C1C[C@@H](C)[C@H](C)[C@H]1S < C=C(CCC)/C(S)=C/C < C=C[C@@H]1S[C@@]1(C)CCC < C=C[C@@H]1SC[C@@H]1CCC < C=CC(S)C(=C)CCC
0.0, 14.6 ± 0.6, 15.8 ± 0.6, 18.3 ± 0.6, 21.3 ± 0.6

NC(O)(CCl)Cc1ccc(F)cc1 < O[C@@]1(CCl)CC2=CC=C(F)C[C@H]2N1 < O[C@@]1(CCl)C[C@@H]2C=CC(F)=C[C@H]2N1 < N[C@@]1(CCl)C[C@H]2C=CC(F)=C[C@@H]2O1
0.0, 22.6 ± 0.9, 28.4 ± 0.9, 32.2 ± 0.9